Easiest reactions found, calculated (gas phase, electronic energies; products apart; closed-shell steps only; machine-learned potential)

NC(=O)[C@@H]1C(=O)N[C@@H]1CCO
  N=C=O.NC(=O)/C=C\CCO   barrier 227 ± 3 kJ/mol   ΔE = +52 ± 3 kJ/mol  (retro-[2+2] cycloaddition)
  N=CCCO.NC(=O)C=C=O   barrier 260 ± 3 kJ/mol   ΔE = +144 ± 3 kJ/mol  (retro-[2+2] cycloaddition)
  NC(=O)[C@@H]1C(O)=N[C@@H]1CCO   barrier 290 ± 3 kJ/mol   ΔE = +83 ± 3 kJ/mol  ([1,3] hydrogen shift)
  NC(=O)C(=C=O)C(N)CCO   barrier 337 ± 3 kJ/mol   ΔE = +64 ± 3 kJ/mol
  NC(=O)C1=C(O)NC1CCO   barrier 359 ± 3 kJ/mol   ΔE = +118 ± 3 kJ/mol  ([1,3] hydrogen shift)
  N=C=O.O=C1CC(CCO)N1   barrier 388 ± 3 kJ/mol   ΔE = +84 ± 3 kJ/mol  (loss of isocyanic acid)
  N=C1O[C@H]1[C@@H](CCO)NC=O   barrier 401 ± 3 kJ/mol   ΔE = +180 ± 3 kJ/mol

Cc1ccc([C@@H]2NC(=O)[C@@H]2C(F)(F)F)cc1
  Cc1ccc(C=N)cc1.O=C=CC(F)(F)F   barrier 206 ± 5 kJ/mol   ΔE = +136 ± 5 kJ/mol  (retro-[2+2] cycloaddition)
  Cc1ccc(/C=C\C(F)(F)F)cc1.N=C=O   barrier 212 ± 5 kJ/mol   ΔE = +43 ± 5 kJ/mol  (retro-[2+2] cycloaddition)

CC(C)(C)[C@@H]1NC(=O)[C@@H]1CC#N
  CC(C)(C)/C=C\CC#N.N=C=O   barrier 222 ± 4 kJ/mol   ΔE = +54 ± 4 kJ/mol  (retro-[2+2] cycloaddition)
  CC(C)(C)/C=[NH+]/C([O-])=C\CC#N   barrier 223 ± 4 kJ/mol   ΔE = +147 ± 4 kJ/mol  (ring opening)
  CC(C)(C)[C@@H]1N=C(O)[C@@H]1CC#N   barrier 272 ± 4 kJ/mol   ΔE = +68 ± 4 kJ/mol  ([1,3] hydrogen shift)
  CC(C)(C)[C@@H]1N=C2OC(=N)C[C@@H]21   barrier 354 ± 4 kJ/mol   ΔE = +146 ± 4 kJ/mol
  CC(C)(C)C(CCC#N)N=C=O   barrier 424 ± 4 kJ/mol   ΔE = -45 ± 4 kJ/mol

NC1CNC1=O
  C=CN.N=C=O   barrier 220 ± 2 kJ/mol   ΔE = +22 ± 2 kJ/mol  (retro-[2+2] cycloaddition)
  [NH3+]C1CN=C1[O-]   barrier 247 ± 2 kJ/mol   ΔE = +195 ± 2 kJ/mol  ([1,4] hydrogen shift)
  C=N.NC=C=O   barrier 261 ± 2 kJ/mol   ΔE = +183 ± 2 kJ/mol  (retro-[2+2] cycloaddition)
  NC1CN=C1O   barrier 273 ± 2 kJ/mol   ΔE = +67 ± 2 kJ/mol  ([1,3] hydrogen shift)
  NCC(N)=C=O   barrier 339 ± 2 kJ/mol   ΔE = +83 ± 2 kJ/mol
  NC1=C(O)NC1   barrier 379 ± 2 kJ/mol   ΔE = +126 ± 2 kJ/mol  ([1,3] hydrogen shift)
  C/N=C1/OC1N   barrier 470 ± 2 kJ/mol   ΔE = +129 ± 2 kJ/mol

O=C1N[C@@H](F)[C@H]1C1CCC1
  F/C=C\C1CCC1.N=C=O   barrier 234 ± 3 kJ/mol   ΔE = +66 ± 3 kJ/mol  (retro-[2+2] cycloaddition)
  F.O=C1N=CC1C1CCC1   barrier 251 ± 3 kJ/mol   ΔE = +121 ± 3 kJ/mol  (loss of hydrogen fluoride)
  OC1=N[C@@H](F)[C@H]1C1CCC1   barrier 272 ± 3 kJ/mol   ΔE = +71 ± 3 kJ/mol  ([1,3] hydrogen shift)
  N=CF.O=C=CC1CCC1   barrier 276 ± 3 kJ/mol   ΔE = +140 ± 3 kJ/mol  (retro-[2+2] cycloaddition)
  NC(F)C(=C=O)C1CCC1   barrier 352 ± 3 kJ/mol   ΔE = +60 ± 3 kJ/mol
  N=C(F)CC1CCC1.[C-]#[O+]   barrier 369 ± 4 kJ/mol   ΔE = +23 ± 3 kJ/mol  (loss of carbon monoxide)

O=C(O)CC1CNC1=O
  NCC1CC(=O)OC1=O   barrier 150 ± 3 kJ/mol   ΔE = -39 ± 3 kJ/mol
  O=C1C[C@@H]2CN[C@]2(O)O1   barrier 159 ± 3 kJ/mol   ΔE = +52 ± 3 kJ/mol
  C=CCC(=O)O.N=C=O   barrier 227 ± 3 kJ/mol   ΔE = +44 ± 3 kJ/mol  (retro-[2+2] cycloaddition)
  O=C(O)CC1CN=C1O   barrier 271 ± 3 kJ/mol   ΔE = +65 ± 3 kJ/mol  ([1,3] hydrogen shift)
  C=N.O=C=CCC(=O)O   barrier 280 ± 3 kJ/mol   ΔE = +166 ± 3 kJ/mol  (retro-[2+2] cycloaddition)
  O=C1NCC1C=C(O)O   barrier 309 ± 3 kJ/mol   ΔE = +106 ± 3 kJ/mol  ([1,3] hydrogen shift)
  O=C1C2CN1C(O)(O)C2   barrier 309 ± 3 kJ/mol   ΔE = +146 ± 3 kJ/mol
  CC1CNC1=O.O=C=O   barrier 337 ± 3 kJ/mol   ΔE = -23 ± 3 kJ/mol  (loss of carbon dioxide)
  O=C=NCCCC(=O)O   barrier 424 ± 3 kJ/mol   ΔE = -37 ± 3 kJ/mol

CC(C)[C@@H]1C(=O)N[C@@H]1B(O)O
  CC(C)/C=C\B(O)O.N=C=O   barrier 223 ± 3 kJ/mol   ΔE = +39 ± 3 kJ/mol  (retro-[2+2] cycloaddition)
  CC(C)C=C=O.N=CB(O)O   barrier 284 ± 3 kJ/mol   ΔE = +150 ± 3 kJ/mol  (retro-[2+2] cycloaddition)
  CC(C)CC1NC(=O)OB1O   barrier 350 ± 3 kJ/mol   ΔE = -71 ± 3 kJ/mol
  CC(C)[C@H]1[C@@H](B(O)O)N1C=O   barrier 401 ± 9 kJ/mol   ΔE = +85 ± 3 kJ/mol

CP(C)[C@@H]1C(=O)N[C@H]1c1ccc(F)cc1
  CP(C)/C=C/c1ccc(F)cc1.N=C=O   barrier 198 ± 4 kJ/mol   ΔE = +44 ± 4 kJ/mol  (retro-[2+2] cycloaddition)